Loss of ethane, calculated reaction energy and barrier (gas phase, electronic energies; products apart; closed-shell steps only)

reaction energy, barrier in eV
CCC(O)(P)CBr → CC.O=C(P)CBr: 0.62 ± 0.02, 3.85 ± 0.02
C=C(/C=C(\O)CC)CCO → C=C(C=C=O)CCO.CC: 0.78 ± 0.02, 4.04 ± 0.02
C=CC(C)/C=C(\O)CC → C=CC(C)C=C=O.CC: 0.84 ± 0.02, 4.00 ± 0.02
CCC([SiH3])(S)CCO → CC.OCCC([SiH3])=S: 0.83 ± 0.02, 3.34 ± 0.02
CCC1CNC(C)=C1C → CC.CC1=CCN=C1C: 0.44 ± 0.03, 3.43 ± 0.03
CCC(C)(S)CS/C(F)=N/N → CC.CC(=S)CS/C(F)=N/N: 0.84 ± 0.03, 3.76 ± 0.09
CCCC1=C(O)OCC1C → C=C1C(=O)OCC1C.CC: -0.03 ± 0.02, 2.81 ± 0.02
CCOCO → CC.O=CO: -0.49 ± 0.01, 3.71 ± 0.01
CC/C(C)=C(\N)C(N)CC → CC.CC/C(C)=C(\N)C=N: 0.54 ± 0.03, 4.38 ± 0.03
C=C(CC)C(N)(CC)NC → C=C(CC)C(=N)NC.CC: 0.13 ± 0.03, 3.73 ± 0.03